[1,3] hydrogen shift, calculated (gas phase, electronic energies; closed-shell steps only; ±0.6 kcal/mol)

reaction energy, barrier in kcal/mol
CN[C@@H](S)[C@]12CC[C@H]1C2>>C[NH2+][C@@H]([S-])[C@]12CC[C@H]1C2  +18  29
C=CC(C)(N)N>>C=[C-]C(C)(N)[NH3+]  +67  69
C=C1C(C=O)N1C>>C=C1/C(=C\O)N1C  +19  71
CCC#CC(N)S>>CCC#CC([NH3+])[S-]  +22  32
CS/C(C)=C(\C=N\N)CBr>>CS/C(C)=C(/CBr)CN=N  +11  72
N=C(F)/C(O)=C\OCBr>>N=C(F)C(=O)COCBr  -8  68
CC(=N)C#CCN>>C=C(N)C#CCN  +4  67
C=C(S)C(C)OC>>COC(C)C(C)=S  -2  57
NC(=C=CC[SiH3])CNS>>N=C(/C=C\C[SiH3])CNS  -17  52
NC(=S)/C=C(\N)[SiH3]>>N/C([S-])=C/C([NH3+])=[SiH2]  +48  68
N#CC=[B-](O)O>>N#CCB([O-])O  -4  37
CC(C)(S)C(C)(Br)CC=O>>CC(C)(S)C(C)(Br)/C=C/O  +6  70
NC1=COC(PO)CC1>>N=C1CCC(PO)OC1  +1  70
SN1CCNS1>>[S-]N1CCN[SH+]1  +43  43
C[C@@H](N)[C@H](Br)[C@H](O)C#N>>C[C@@H]([NH3+])[C-](Br)[C@H](O)C#N  +54  60
C=NSC1CC=C(N)OC1>>C=NSC1CCC(=N)OC1  -5  63
CNC(S)CBr>>C[NH2+]C([S-])CBr  +13  29
CNC(N)=C(C)C>>C[NH2+]C([NH-])=C(C)C  +40  50
CNC1=CCC(C)=CC1>>C/N=C1\CC=C(C)CC1  0  65
O=C[C@@H]1C(=S)OC[C@H]1Cl>>O/C=C1/C(=S)OCC1Cl  +2  63
CCCOCB(C)C(N)=O>>CCCOCB(C)C(=N)O  +10  44
C[C@@H]1CN(C(N)=S)[C@@H](C)S1>>C[C@@H]1CN(C(=N)S)[C@@H](C)S1  +14  38
NCC(S)=C=C(P)CO>>NC/C(S)=C/C(=P)CO  -13  46
CCCC(=O)/N=C/N>>CCCC(=O)NC=N  -3  44
C/C=C1/CNC1=O>>C/C=C1/CN=C1O  +15  63